Lowest calculated barriers found (electronic energies, gas phase; reactants and products apart; machine-learned potential)

**CCCC(O)(CCN)SS**

| product | barrier (kcal/mol) | reaction energy (kcal/mol) |
|---|---|---|
| CCCC(=O)CCN.SS | 48 ± 1 | 11 ± 1 |
| C=CC(O)(CCC)SS.N | 67 ± 1 | 15 ± 1 |
| CCC/C(=C\CN)SS.O | 74 ± 1 | 16 ± 1 |
| CCCC(=O)SS.CCN | 89 ± 1 | 7 ± 1 |

**NC1COCN1C=O**

| product | barrier (kcal/mol) | reaction energy (kcal/mol) |
|---|---|---|
| N=CCOC/N=C/O | 41 ± 1 | 23 ± 1 |
| N=CCOCNC=O | 50 ± 1 | 12 ± 1 |
| C1=NCOC1.NC=O | 64 ± 1 | 14 ± 1 |
| C=NC(N)COC=O | 67 ± 1 | 11 ± 1 |
| O[C@H]1N[C@@H]2COCN12 | 71 ± 1 | 28 ± 1 |
| [NH3+]C1[CH-]OCN1C=O | 73 ± 1 | 69 ± 1 |
| COCN(C=N)C=O | 90 ± 2 | 8 ± 1 |
| C=C(N)N(C=O)CO | 91 ± 1 | 2 ± 1 |

**C=NC(C)CS.N=CC1(O)CC1**

| product | barrier (kcal/mol) | reaction energy (kcal/mol) |
|---|---|---|
| C=NC(C)CS.CCC(=O)C=N | 43 ± 1 | -18 ± 1 |
| CC(CS)NC/N=C\C1(O)CC1 | 47 ± 1 | -9 ± 1 |

**C=C(C)C(O)(Br)ON**

| product | barrier (kcal/mol) | reaction energy (kcal/mol) |
|---|---|---|
| Br.C=C(C)C(=O)ON | 13 ± 1 | -1 ± 1 |